Computed reactions, easiest found (gas phase, electronic energies; reactants and products apart; ±0.5 kcal/mol)

reaction, reaction energy, barrier (kcal/mol)
C/C=C/C1CO1.[SiH4] >> C/C=C/CCO[SiH3]  -62.1  44.7
C/C=C/C1CO1.[SiH4] >> C/C=C/C(C)O[SiH3]  -65.0  56.1
C/C=C\CO.[SiH4] >> CCC([SiH3])CO  -28.7  50.7
C/C=C\CO.[SiH4] >> CC([SiH3])CCO  -28.7  52.7
C/C=C/P(C)C.[SiH4] >> CC([SiH3])CP(C)C  -26.2  53.4
C/C=C/P(C)C.[SiH4] >> C/C=C(\[SiH3])P(C)C.[H][H]  5.1  75.2
C/C=C/P(C)C.[SiH4] >> CP(C)/C=C/C[SiH3].[H][H]  5.5  77.7
C/C=C/SC.[SiH4] >> CCC([SiH3])SC  -26.5  52.1
C/C=C/SC.[SiH4] >> CSCC(C)[SiH3]  -25.4  61.3
C/C=C/SC.[SiH4] >> CS[C]C(C)[SiH3].[H][H]  46.9  79.0
C/C=C/SC.[SiH4] >> C/C=C/SC[SiH3].[H][H]  7.0  82.5